Easiest reactions found, calculated (gas phase, electronic energies; reactants and products apart; closed-shell steps only)

Reactant: COC1=CCC1F
Product: C=C/C(=C/F)OC
Reaction energy: -1.8 ± 0.5 kcal/mol
Barrier: 34.3 ± 0.5 kcal/mol

Reactant: COC1=CCC1F
Product: C[C@@H]1C[C@H](F)C1=O
Reaction energy: -22.6 ± 0.5 kcal/mol
Barrier: 72.4 ± 0.6 kcal/mol

Reactant: COC1=CCC1F
Product: COC1=CC=C1.F
Reaction energy: 48.5 ± 0.5 kcal/mol
Barrier: 83.8 ± 0.5 kcal/mol

Reactant: COC1=CCC1F
Product: CO[C@@]12C[C@@H]1[C@H]2F
Reaction energy: 28.3 ± 0.5 kcal/mol
Barrier: 88.8 ± 0.5 kcal/mol

Reactant: OC12[BH-]3C1CC[NH+]32
Product: O[C]C1BNCC1
Reaction energy: -9.2 ± 0.5 kcal/mol
Barrier: 28.3 ± 0.5 kcal/mol

Reactant: OC12[BH-]3C1CC[NH+]32
Product: BC1CCN=C1O
Reaction energy: -20.7 ± 0.5 kcal/mol
Barrier: 43.2 ± 0.5 kcal/mol

Reactant: C#CC(C)(F)F
Product: CC(F)=C=CF
Reaction energy: 8.6 ± 0.4 kcal/mol
Barrier: 66.8 ± 0.4 kcal/mol

Reactant: C#CC(C)(F)F
Product: C#CC(=C)F.F
Reaction energy: 19.1 ± 0.4 kcal/mol
Barrier: 67.5 ± 0.4 kcal/mol

Reactant: C#CC(C)(F)F
Product: CC1(F)C=C1F
Reaction energy: 23.0 ± 0.4 kcal/mol
Barrier: 79.2 ± 0.5 kcal/mol

Reactant: C#CC(C)(F)F
Product: CC=C=C(F)F
Reaction energy: 8.7 ± 0.4 kcal/mol
Barrier: 94.0 ± 2.0 kcal/mol

Reactant: C#CC(C)(F)F
Product: C#C.C=C(F)F
Reaction energy: 30.5 ± 0.4 kcal/mol
Barrier: 109.2 ± 0.5 kcal/mol

Reactant: C[C@@H](O)[C@@]1(N)BSN1C
Product: C/C=C(/N)N(C)SBO
Reaction energy: -35.1 ± 0.6 kcal/mol
Barrier: 26.2 ± 0.6 kcal/mol

Reactant: C[C@@H](O)[C@@]1(N)BSN1C
Product: B=S.C/N=C(/N)C(C)O
Reaction energy: -11.0 ± 0.6 kcal/mol
Barrier: 43.8 ± 2.1 kcal/mol

Reactant: C[C@@H](O)[C@@]1(N)BSN1C
Product: CC(O)C1=[N+](C)S[BH2-]N1
Reaction energy: -26.2 ± 0.6 kcal/mol
Barrier: 52.0 ± 0.7 kcal/mol

Reactant: C[C@@H](O)[C@@]1(N)BSN1C
Product: C=CC1(N)BSN1C.O
Reaction energy: 17.6 ± 0.6 kcal/mol
Barrier: 75.8 ± 0.7 kcal/mol

Reactant: CCN(C)B(C)C(C)S
Product: CCN(C)B(S)C(C)C
Reaction energy: -15.5 ± 0.6 kcal/mol
Barrier: 59.8 ± 0.6 kcal/mol

Reactant: CCN(C)B(C)C(C)S
Product: C=CS.CBN(C)CC
Reaction energy: 31.4 ± 0.6 kcal/mol
Barrier: 61.1 ± 0.6 kcal/mol

Reactant: CCN(C)B(C)C(C)S
Product: C=CB(C)N(C)CC.S
Reaction energy: 20.3 ± 0.6 kcal/mol
Barrier: 65.7 ± 0.7 kcal/mol

Reactant: CCN(C)B(C)C(C)S
Product: C=C.CNB(C)C(C)S
Reaction energy: 19.1 ± 0.6 kcal/mol
Barrier: 89.2 ± 0.6 kcal/mol

Reactant: C/C(=C/O)N1C=CO1.NCNOCN
Product: CC(CO)(NCNOCN)N1C=CO1
Reaction energy: -16.6 ± 1.0 kcal/mol
Barrier: 61.0 ± 1.0 kcal/mol

Reactant: CN(CCN)/C(N)=C/Cl
Product: C/N=C(\N)CCl.C=CN
Reaction energy: 4.3 ± 0.6 kcal/mol
Barrier: 51.2 ± 0.6 kcal/mol

Reactant: CN(CCN)/C(N)=C/Cl
Product: C/N=C(\N)C(Cl)CCN
Reaction energy: -18.1 ± 0.6 kcal/mol
Barrier: 77.6 ± 0.7 kcal/mol

Reactant: C=N/C=C\C(N)=C\CN
Product: NCC1CN=CC=C1N
Reaction energy: -21.8 ± 0.6 kcal/mol
Barrier: 21.6 ± 0.6 kcal/mol

Reactant: C=N/C=C\C(N)=C\CN
Product: CN1C=CC(=N)C1CN
Reaction energy: -14.3 ± 0.6 kcal/mol
Barrier: 62.5 ± 0.6 kcal/mol

Reactant: C=N/C=C\C(N)=C\CN
Product: C=NC/C=C(N)\C=C\N
Reaction energy: 3.6 ± 0.6 kcal/mol
Barrier: 73.0 ± 0.7 kcal/mol